[4+2] cycloaddition: 10 computed examples (gas phase, no zero-point energy; relative to separate molecules; from a machine-learned potential)

(reaction energy; kJ/mol)
- C=CC(=C)C.O=C=Cc1ccc(Cl)cc1 → C=C[C@]1(C)C[C@H]2C=C(Cl)C=CC2=CC1=O: -79 ± 4
- C=CCC=C=O.c1ccoc1 → C=CC[C@H]1C(=O)[C@@H]2C=C[C@H]1O2: -65 ± 2
- C#N.CN(C)/C=C/S(C)(=O)=O → CN(C)C1C=S(C)(=O)OC=N1: 145 ± 3
- C=CC=C=O.c1ccncc1 → O=C1C=CC[C@H]2N=CC=C[C@@H]12: -76 ± 3
- C=C(O)/N=C/C.NC1=NOS1 → C[C@H]1N=C(O)C[C@@]2(N)SON12: -141 ± 3
- C1=CCC=C1.O=C=CS → O=C1[C@H]2C=C[C@H](C2)[C@H]1S: -137 ± 3
- C=C=O.c1ccncc1 → O=C1C[C@H]2C=C[C@@H]1C=N2: -34 ± 3
- C#N.NC(=O)C=C=O → Nc1cc(=O)nco1: -77 ± 2
- C=P.N#CC=C=O → O=C1C=C=NCP1: 1 ± 2
- C=C/C=C/OC.C=CN(C)C → CO[C@H]1C=CCC[C@@H]1N(C)C: -134 ± 3